Calculated reactions (electronic energies, gas phase; closed-shell steps only)

Reactant: CC(C)(/C=C(\S)CSN)N=O
Product: CC1(C)C=C(CSN)SN1O
Barrier: 37.4 ± 2.2 kcal/mol

Reactant: CC(C)(/C=C(\S)CSN)N=O
Product: CC(C)(CC(=S)CSN)N=O
Barrier: 57.2 ± 0.8 kcal/mol

---

Reactant: CC(N)(N=N)N1CC(O)=N1
Product: C=C(O)/N=N/C(C)(N)N=N
Barrier: 36.0 ± 0.7 kcal/mol

Reactant: CC(N)(N=N)N1CC(O)=N1
Product: C/C(N)=N/N.OC1=NN=C1
Barrier: 54.0 ± 0.7 kcal/mol

Reactant: CC(N)(N=N)N1CC(O)=N1
Product: C=C(N)N1CC(O)=N1.N=N
Barrier: 64.3 ± 0.7 kcal/mol

Reactant: CC(N)(N=N)N1CC(O)=N1
Product: CN(N=C=O)C(C)(N)N=N
Barrier: 80.8 ± 0.8 kcal/mol

---

Reactant: C=C(OCC)/C(=C\O)CC
Product: CCO/C(C)=C(/C=O)CC
Barrier: 23.9 ± 0.4 kcal/mol

Reactant: C=C(OCC)/C(=C\O)CC
Product: C=C=C(C=O)CC.CCO
Barrier: 45.8 ± 0.4 kcal/mol

Reactant: C=C(OCC)/C(=C\O)CC
Product: C=C.CC/C(=C/O)C(C)=O
Barrier: 53.2 ± 0.4 kcal/mol

Reactant: C=C(OCC)/C(=C\O)CC
Product: CCOC1=C(CC)C(O)C1
Barrier: 55.5 ± 0.4 kcal/mol

---

Reactant: C=CC(CC)OC/C=C/C(C)C
Product: C=CC(=O)CC.C=CCC(C)C
Barrier: 43.0 ± 0.5 kcal/mol

---

Reactant: CC1CC=C(O)OC1(C)C
Product: C=CC(=O)O.CC=C(C)C
Barrier: 41.3 ± 0.4 kcal/mol

Reactant: CC1CC=C(O)OC1(C)C
Product: CC(CC=C=O)C(C)(C)O
Barrier: 47.5 ± 0.4 kcal/mol

Reactant: CC1CC=C(O)OC1(C)C
Product: CC1CCC(=O)OC1(C)C
Barrier: 51.0 ± 0.4 kcal/mol

Reactant: CC1CC=C(O)OC1(C)C
Product: CC(C)=C(C)CCC(=O)O
Barrier: 60.2 ± 0.5 kcal/mol

Reactant: CC1CC=C(O)OC1(C)C
Product: C=C(C)C(C)CC=C(O)O
Barrier: 62.1 ± 0.4 kcal/mol

---

Reactant: Br[C@@H]1[C@@H]2SC[C@H]1S2
Product: S[C@@H]1CS[C][C@H]1Br
Barrier: 61.6 ± 0.5 kcal/mol

Reactant: Br[C@@H]1[C@@H]2SC[C@H]1S2
Product: BrCC1CS[C]S1
Barrier: 72.1 ± 0.5 kcal/mol

Reactant: Br[C@@H]1[C@@H]2SC[C@H]1S2
Product: S[C@H]1SC[C-]2[Br+][C@@H]21
Barrier: 76.2 ± 0.5 kcal/mol

---

Reactant: C[C@@]1(O)CC[C@@]1(Cl)ON
Product: CC1(O)CC=C1ON.Cl
Barrier: 36.0 ± 0.6 kcal/mol

Reactant: C[C@@]1(O)CC[C@@]1(Cl)ON
Product: C=C1CCC1(Cl)ON.O
Barrier: 76.5 ± 0.6 kcal/mol

Reactant: C[C@@]1(O)CC[C@@]1(Cl)ON
Product: CC1=CCC1(Cl)ON.O
Barrier: 77.5 ± 0.6 kcal/mol

Reactant: C[C@@]1(O)CC[C@@]1(Cl)ON
Product: CCC(Cl)(ON)C(C)=O
Barrier: 78.9 ± 0.6 kcal/mol

---

Reactant: N#CC12[SiH2][BH-]3[NH2+]C1(Br)C32
Product: N#C[C@@]1([SiH3])[C@@H]2BN[C@@]21Br
Barrier: 49.5 ± 0.6 kcal/mol

Reactant: N#CC12[SiH2][BH-]3[NH2+]C1(Br)C32
Product: BrC12[NH2+][BH-]3[SiH2]N=C=C1C32
Barrier: 53.5 ± 0.7 kcal/mol

Reactant: N#CC12[SiH2][BH-]3[NH2+]C1(Br)C32
Product: N#CC1[SiH2][BH-]2[NH+]=C(Br)C21
Barrier: 63.9 ± 0.7 kcal/mol

Reactant: N#CC12[SiH2][BH-]3[NH2+]C1(Br)C32
Product: N#C[C@@]12C[C@]1(Br)NB[SiH2]2
Barrier: 67.6 ± 0.6 kcal/mol